Computed reactions, easiest found (gas phase, no zero-point energy; products apart, ions in contact; closed-shell steps only; machine-learned potential, ±2 kJ/mol)

CCC1=C(O)C(C)NC1

| product | barrier (kJ/mol) | reaction energy (kJ/mol) |
|---|---|---|
| C=C/C(O)=C(/CC)CN | 277 | 51 |
| C.C=C1CNC(C)C1=O | 282 | 38 |
| C/C=N\C/C(=C/O)CC | 351 | 67 |
| CCNCC(=C=O)CC | 353 | 54 |

CC/C(C)=N/O

| product | barrier (kJ/mol) | reaction energy (kJ/mol) |
|---|---|---|
| CC/C(C)=[NH+]/[O-] | 232 | 45 |
| C.CCC#[N+][O-] | 324 | 128 |

C=C/C(C)=C(\Br)CN

| product | barrier (kJ/mol) | reaction energy (kJ/mol) |
|---|---|---|
| CC1=CCC1(Br)CN | 207 | 14 |
| Br.C=CC(C)=C=CN | 263 | 121 |
| C=C/C(C)=C/C=[NH2+].[Br-] | 269 | 2 |
| C=C/C(C)=C\C=[NH2+].[Br-] | 291 | 37 |
| C=C(Br)/C(C)=C\CN | 312 | 12 |
| C/C=C(/C)C1(Br)CN1 | 316 | 46 |
| C/C=C(C)/C(Br)=C/N | 358 | -33 |